Computed reactions, easiest found (electronic energies, gas phase; relative to separate molecules; machine-learned potential, ±4 kJ/mol)

reaction, reaction energy, barrier (kJ/mol)
C=CC=C.Nc1ccc(/C=C\O)cc1 >> C=CCCC(C=O)c1ccc(N)cc1  -114  122
C=CC=C.Nc1ccc(/C=C\O)cc1 >> C/C=C\Cc1cc(N)ccc1/C=C\O  -99  199